Calculated reactions (gas phase, electronic energies; relative to separate molecules)

C1CC(=[NH:1])NN1.O=C1OPO[CH2:2]1 → C1CC([NH2:1])=[NH+]N1.[O-]C1=[CH:2]OPO1 (hydrogen transfer between molecules): broken C2-H3; formed N1-H3; Ea = 27.6 ± 0.8 kcal/mol

N=C1CCN[NH:1]1.O=[C:2]1COP[O:3]1 → N=C1CCN[N:1]1[C:2](=O)COP[OH:3] (two become one): broken N1-H4, C2-O3; formed N1-C2, H4-O3; Ea = 28.7 ± 0.8 kcal/mol

N=C1CCN[NH:1]1.O=[C:2]1OPO[CH2:3]1 → N=C1CCN[N:1]1[C:2](=O)OPO[CH3:3] (two become one): broken N1-H4, C2-C3; formed N1-C2, H4-C3; Ea = 74.1 ± 0.9 kcal/mol

C(#C[CH2:2][Cl:3])[PH2:1] → C(=C=[CH2:2])=[PH:1].[ClH:3] (loss of hydrogen chloride): broken P1-H4, C2-Cl3; formed Cl3-H4; Ea = 54.8 ± 0.4 kcal/mol

P[C:1]#C[CH2:2][Cl:3] → P[C:1](=C=[CH2:2])[Cl:3] ([1,3] shift of a group): broken C2-Cl3; formed C1-Cl3; Ea = 58.0 ± 2.0 kcal/mol

CC1=[C:1](P)[CH2:2]C=C1F → CC1=C(F)C=[CH:2][CH:1]1P ([1,5] hydrogen shift): broken C2-H3; formed C1-H3; Ea = 33.2 ± 0.6 kcal/mol

CC1=C(P)[CH2:1][CH:2]=C1F → CC1=C(F)[CH2:2][CH:1]=C1P ([1,5] hydrogen shift): broken C1-H3; formed C2-H3; Ea = 34.7 ± 0.6 kcal/mol

C[C:1]1=[C:2]([PH2:3])CC=C1F → C[C@@:1]12C(F)=CC[C@@H:2]1[PH:3]2 (rearrangement): broken P3-H4; formed C1-P3, C2-H4; Ea = 45.7 ± 2.1 kcal/mol

CC1=C([PH2:1])C[CH:2]=C1F → CC1=C(F)[CH2:2]CC1=[PH:1] ([1,5] hydrogen shift): broken P1-H3; formed C2-H3; Ea = 61.2 ± 0.6 kcal/mol

C[C:1]1=C([PH2:2])CC=C1F → C[CH:1]1C(F)=CCC1=[PH:2] ([1,3] hydrogen shift): broken P2-H3; formed C1-H3; Ea = 78.0 ± 0.6 kcal/mol

CNC(C)(C)[CH2:1][C:2](C)(CF)[Cl:3] → CNC(C)(C)/[CH:1]=[C:2](/C)CF.[ClH:3] (loss of hydrogen chloride): broken C1-H4, C2-Cl3; formed Cl3-H4; Ea = 53.1 ± 0.8 kcal/mol

CNC(C)(C)[CH2:1][C:2](C)(CF)[Cl:3] → CNC(C)(C)/[CH:1]=[C:2](\C)CF.[ClH:3] (loss of hydrogen chloride): broken C1-H4, C2-Cl3; formed Cl3-H4; Ea = 53.4 ± 0.8 kcal/mol

CNC(C)(C)C[C:1](C)([Cl:2])[CH2:3]F → CNC(C)(C)C/[C:1](C)=[CH:3]/F.[ClH:2] (loss of hydrogen chloride): broken C1-Cl2, C3-H4; formed Cl2-H4; Ea = 57.5 ± 0.8 kcal/mol

CC(Cl)(CF)C[C:2](C)([NH:1]C)[CH3:3] → CC(Cl)(CF)C[C:2](C)=[CH2:3].C[NH2:1] (loss of methylamine): broken N1-C2, C3-H4; formed N1-H4; Ea = 69.0 ± 0.8 kcal/mol

CO[C:1](ON)=[S:2].C[C:4]#CC(F)=[CH2:3] → CO[C:1]1(ON)[S:2][C:4](C)=C=C(F)[CH2:3]1 ([4+2] cycloaddition): formed C1-C3, S2-C4; Ea = 35.0 ± 0.8 kcal/mol

CO[C:1](ON)=[S:2].C[C:4]#CC(F)=[CH2:3] → CO[C:1]1(ON)[S:2][CH2:3]C(F)=C=[C:4]1C ([4+2] cycloaddition): formed C1-C4, S2-C3; Ea = 40.5 ± 0.9 kcal/mol

COC(=S)O[NH2:1].C[C:3]#CC(F)=[CH2:2] → COC(=S)O[NH:1][CH2:2]C(F)=C=[CH:3]C (addition): broken N1-H4; formed N1-C2, H4-C3; Ea = 53.8 ± 0.9 kcal/mol

CO[C:1](C)(C(C)=[S:4])[S:2][CH3:3] → CO/[C:1](C)=C(/C)[SH:4].[S:2]=[CH2:3] (fragmentation): broken C1-S2, C3-H5; formed S4-H5; Ea = 36.4 ± 0.6 kcal/mol

CS[C:3](C)(C(C)=[S:4])[O:2][CH3:1] → CS/[C:3](C)=C(\C)[SH:4].[CH2:1]=[O:2] (loss of formaldehyde): broken C1-H5, O2-C3; formed S4-H5; Ea = 45.6 ± 0.6 kcal/mol

COC(C)(SC)C([CH3:1])=[S:2] → COC(C)(SC)C(=[CH2:1])[SH:2] ([1,3] hydrogen shift): broken C1-H3; formed S2-H3; Ea = 63.7 ± 0.6 kcal/mol

CS[C:2](C(C)=S)([O:1]C)[CH3:3] → CS[C:2](C(C)=S)=[CH2:3].C[OH:1] (loss of methanol): broken O1-C2, C3-H4; formed O1-H4; Ea = 67.2 ± 0.6 kcal/mol